Lowest calculated barriers found (gas phase, no zero-point energy; products apart; closed-shell steps only; from a machine-learned potential)

CO[C@H]1CC[C@]12C[C@@H]2F
- COC1CC/C1=C(\C)F: Ea = 69 ± 1 kcal/mol, ΔE = -14 ± 1 kcal/mol
- CO[C@H]1CC[C@H]1/C=C/F: Ea = 69 ± 2 kcal/mol, ΔE = -10 ± 1 kcal/mol
- C=C1[C@H](F)CC[C@@H]1OC: Ea = 73 ± 2 kcal/mol, ΔE = -31 ± 1 kcal/mol

CSC(=O)COC(C)N
- CC=N.CSC(=O)CO: Ea = 51 ± 1 kcal/mol, ΔE = 14 ± 1 kcal/mol
- COC(=S)COC(C)N: Ea = 66 ± 1 kcal/mol, ΔE = 13 ± 1 kcal/mol  ([1,3] shift of a group)
- C=C(O)SC.CC(N)=O: Ea = 66 ± 1 kcal/mol, ΔE = 6 ± 1 kcal/mol
- CC(N)OC=C=O.CS: Ea = 70 ± 1 kcal/mol, ΔE = 42 ± 1 kcal/mol  (loss of methanethiol)
- C=COCC(=O)SC.N: Ea = 77 ± 1 kcal/mol, ΔE = 20 ± 1 kcal/mol  (loss of ammonia)
- CS/C(O)=C/OC(C)N: Ea = 81 ± 1 kcal/mol, ΔE = 14 ± 1 kcal/mol  ([1,3] hydrogen shift)
- C.CSC(=O)COC=N: Ea = 93 ± 2 kcal/mol, ΔE = 12 ± 1 kcal/mol  (loss of methane)

COC1NCC(C)=C=C1C
- C=O.CC1=CNCC(C)=C1: Ea = 42 ± 1 kcal/mol, ΔE = -30 ± 1 kcal/mol  (loss of formaldehyde)

C=C(F)C(=C)C(C)N
- CC(N)C1=C(F)CC1: Ea = 46 ± 1 kcal/mol, ΔE = 8 ± 1 kcal/mol  (ring closure (ring of 4))
- C=C=C(C)F.CC=N: Ea = 66 ± 1 kcal/mol, ΔE = 36 ± 1 kcal/mol
- C#CC(=C)C(C)N.F: Ea = 77 ± 1 kcal/mol, ΔE = 26 ± 1 kcal/mol  (loss of hydrogen fluoride)
- C=C(F)[C@]1(C)C[C@@H]1N: Ea = 79 ± 2 kcal/mol, ΔE = 8 ± 1 kcal/mol
- C=CC(=C)F.CC=N: Ea = 102 ± 1 kcal/mol, ΔE = 19 ± 1 kcal/mol

S=C[C@H]1N[C@]12CO2
- C1=CSC2(CO2)N1: Ea = 26 ± 1 kcal/mol, ΔE = -34 ± 1 kcal/mol  ([1,3] shift of a group)
- [S-]/C=C/[NH+]=C1\CO1: Ea = 31 ± 1 kcal/mol, ΔE = 16 ± 2 kcal/mol  (ring opening)
- C=C([O-])/[NH+]=C/C=S: Ea = 41 ± 2 kcal/mol, ΔE = -27 ± 2 kcal/mol
- OCC1=NC1C=S: Ea = 53 ± 1 kcal/mol, ΔE = -14 ± 1 kcal/mol
- N=C1C=CSOC1: Ea = 54 ± 1 kcal/mol, ΔE = -39 ± 1 kcal/mol
- S/C=C1/NC12CO2: Ea = 63 ± 1 kcal/mol, ΔE = 13 ± 1 kcal/mol  ([1,3] hydrogen shift)

C=CC#CC(S)(Cl)C(C)=C=O
- C=CC#CC(=S)C(C)C(=O)Cl: Ea = 42 ± 1 kcal/mol, ΔE = -20 ± 1 kcal/mol
- CC=C=C1SC1(Cl)C(C)=C=O: Ea = 49 ± 1 kcal/mol, ΔE = 0 ± 1 kcal/mol
- C=CC1=C(S)C(Cl)=C(C)C1=O: Ea = 51 ± 1 kcal/mol, ΔE = -49 ± 1 kcal/mol
- CC(=C=O)C(Cl)=C=C=CCS: Ea = 55 ± 2 kcal/mol, ΔE = -1 ± 1 kcal/mol  ([1,5] shift of a group)
- C=CC#CC(=S)Cl.CC#CO: Ea = 56 ± 1 kcal/mol, ΔE = 44 ± 1 kcal/mol

O=CC1(OCF)CCSO1
- O/C=C1\CCSO1.O=CF: Ea = 54 ± 1 kcal/mol, ΔE = 11 ± 1 kcal/mol
- O=CC1=CCSO1.OCF: Ea = 61 ± 1 kcal/mol, ΔE = 21 ± 1 kcal/mol
- O=CC(=O)CCSOCF: Ea = 66 ± 2 kcal/mol, ΔE = 2 ± 1 kcal/mol
- O=C=C1CCSO1.OCF: Ea = 73 ± 1 kcal/mol, ΔE = 35 ± 1 kcal/mol
- O=CC(O)(CC=S)OCF: Ea = 73 ± 1 kcal/mol, ΔE = -4 ± 1 kcal/mol
- C=CC(C=O)(OS)OCF: Ea = 74 ± 1 kcal/mol, ΔE = 22 ± 1 kcal/mol

CCN(C)OC(F)C(C)(C)O
- C/C=N/C.CC(C)(O)C(O)F: Ea = 56 ± 1 kcal/mol, ΔE = -23 ± 1 kcal/mol
- C=NCC.CC(C)(O)C(O)F: Ea = 57 ± 1 kcal/mol, ΔE = -19 ± 1 kcal/mol
- CC[N+](C)([O-])C(F)C(C)(C)O: Ea = 71 ± 1 kcal/mol, ΔE = 15 ± 1 kcal/mol  ([1,2] shift of a group)